Easiest reactions found, calculated (gas phase, no zero-point energy; relative to the pair in contact; products in contact; closed-shell steps only)

{"reactant": "CC(=O)[O-].O=C1C=C(OC(F)(F)F)C(=O)O1", "reactions_kcal_mol": [{"product": "CC(=O)OC1(OC(F)(F)F)C=C([O-])OC1=O", "barrier": 5.9, "reaction_energy": -6.2, "error": 1.2, "type": "addition"}, {"product": "CC(=O)OC(F)(F)F.O=C1C=C([O-])C(=O)O1", "barrier": 54.2, "reaction_energy": -20.0, "error": 1.1, "type": "substitution at carbon"}]}

---

{"reactant": "CC(=O)[O-].O=C1C=C(C(F)F)C(=O)O1", "reactions_kcal_mol": [{"product": "CC(=O)OC1C(=O)OC([O-])=C1C(F)F", "barrier": 6.2, "reaction_energy": -4.6, "error": 1.0, "type": "addition"}, {"product": "CC(=O)OC1(C(F)F)C=C([O-])OC1=O", "barrier": 8.1, "reaction_energy": 4.5, "error": 1.0, "type": "addition"}, {"product": "CC(=O)O.O=C1OC([O-])=C=C1C(F)F", "barrier": 14.2, "reaction_energy": 13.4, "error": 1.0, "type": "hydrogen transfer between molecules"}]}

---

{"reactant": "O=C1C=C(CF)C(=O)O1.[BH4-]", "reactions_kcal_mol": [{"product": "B.CC1(F)C=C([O-])OC1=O", "barrier": 23.8, "reaction_energy": -2.0, "error": 0.7}]}

---

{"reactant": "C=C[O-].COC(=O)C1=CC(=O)OC1=O", "reactions_kcal_mol": [{"product": "C=COC1(C(=O)OC)C=C([O-])OC1=O", "barrier": 1.0, "reaction_energy": -4.1, "error": 0.6, "type": "addition"}]}

---

{"reactant": "C#CC1=CC(=O)OC1=O.CC#[O+]", "reactions_kcal_mol": [{"product": "C#C/C(=C/C#[O+])C(=O)OC(C)=O", "barrier": 15.3, "reaction_energy": 13.4, "error": 0.5}]}

---

{"reactant": "CC(C)C1=CC(=O)OC1=O.[Cl-]", "reactions_kcal_mol": [{"product": "C[C@@H](Cl)[C@@]1(C)C=C([O-])OC1=O", "barrier": 65.9, "reaction_energy": 19.8, "error": 0.8}, {"product": "C/C=C1/C=C([O-])OC1=O.CCl", "barrier": 80.7, "reaction_energy": 32.7, "error": 2.1, "type": "substitution at carbon"}, {"product": "CC(C)C#CC(=O)O.[C-]#[O+].[Cl-]", "barrier": 83.2, "reaction_energy": 37.5, "error": 0.8, "type": "loss of carbon monoxide"}]}